Calculated reaction path (gas phase, no zero-point energy; machine-learned potential, ±0.6 kcal/mol)

NN[C@@H]1CC=N[C@@H]1N → NN[C@@H]1C=C[N-][C@@H]1[NH3+] ([1,4] hydrogen shift)

18
reactant, positions in Å
N -0.01 2.00 -1.40
N -0.01 0.56 -1.39
C 0.53 0.10 -0.12
C 0.78 -1.40 -0.09
C 0.58 -1.66 1.38
N -0.03 -0.75 2.03
C -0.42 0.30 1.07
N -1.79 0.03 0.67
H -0.65 2.30 -2.12
H 0.91 2.36 -1.64
H 0.56 0.20 -2.14
H 1.47 0.62 0.12
H 0.03 -1.94 -0.67
H 1.77 -1.69 -0.44
H 0.91 -2.56 1.88
H -0.28 1.27 1.54
H -2.04 0.63 -0.10
H -2.41 0.22 1.44

18
transition state, 44 kcal/mol above the reactant
N 0.25 2.13 -1.35
N 0.12 0.70 -1.34
C 0.62 0.17 -0.09
C 0.68 -1.35 -0.03
C 0.62 -1.57 1.37
N 0.04 -0.63 2.08
C -0.38 0.32 1.06
N -1.60 -0.33 0.45
H -0.34 2.49 -2.09
H 1.20 2.40 -1.55
H 0.64 0.28 -2.10
H 1.57 0.65 0.21
H -0.90 -1.22 -0.01
H 1.34 -1.92 -0.68
H 0.93 -2.49 1.87
H -0.60 1.32 1.41
H -2.00 0.20 -0.32
H -2.28 -0.58 1.16

18
product, 37 kcal/mol relative to the reactant
N -0.08 1.92 -1.39
N 0.11 0.49 -1.38
C 0.74 0.11 -0.12
C 1.05 -1.35 0.02
C 0.71 -1.67 1.31
N 0.07 -0.71 2.04
C -0.20 0.28 1.09
N -1.64 -0.09 0.48
H -0.58 2.15 -2.24
H 0.81 2.40 -1.43
H 0.73 0.21 -2.13
H 1.63 0.73 0.08
H -1.49 -1.02 0.07
H 1.69 -1.92 -0.63
H 0.94 -2.62 1.79
H -0.34 1.29 1.47
H -1.95 0.54 -0.25
H -2.28 -0.15 1.26

Bond lengths, start to saddle to product (Å; atoms in order): C4–H13 1.09, 1.58, 2.55; N8–H13 3.00, 1.22, 1.02